Lowest calculated barriers found (electronic energies, gas phase; reactants and products apart; from a machine-learned potential)

# C=CC1CCN(O)C1=C=N
→ C=CC1CCN=C1C#N.O: Ea = 37 ± 1 kcal/mol, reaction energy -54 ± 1 kcal/mol  (loss of water)
→ C=C[C@@H]1CCN(O)[C@H]1C#N: Ea = 64 ± 1 kcal/mol, reaction energy -28 ± 1 kcal/mol
# CC1N=C(O)S1.O/C=C/C1NO1
→ CC1NC(=O)S1.O/C=C/C1NO1: Ea = 31 ± 1 kcal/mol, reaction energy -17 ± 1 kcal/mol  (hydrogen shift, carried by another molecule)
→ C[C@@H]1SC(=O)N1[C@H](CO)[C@@H]1NO1: Ea = 32 ± 1 kcal/mol, reaction energy -37 ± 1 kcal/mol  (addition)
→ CC1=N[C@@](O)([C@H](CO)[C@H]2NO2)S1: Ea = 42 ± 1 kcal/mol, reaction energy -20 ± 1 kcal/mol  (addition)
→ C[C@@H]1N=C(O[C@@H](CO)[C@H]2NO2)S1: Ea = 56 ± 1 kcal/mol, reaction energy -13 ± 1 kcal/mol  (addition)
# CC(=O)C(O)(O)Cc1ccccc1
→ CC(=O)C(=O)Cc1ccccc1.O: Ea = 45 ± 1 kcal/mol, reaction energy 11 ± 1 kcal/mol  (loss of water)
→ C=C1C=CC=CC1.CC(=O)C(=O)O: Ea = 53 ± 1 kcal/mol, reaction energy 36 ± 1 kcal/mol
# c1ccn(C2CO2)c1
→ O=CCn1cccc1: Ea = 47 ± 1 kcal/mol, reaction energy -20 ± 1 kcal/mol
→ O=CCC1C=CC=N1: Ea = 59 ± 1 kcal/mol, reaction energy -12 ± 1 kcal/mol
→ C1=C[C@@H]([C@@H]2CO2)N=C1: Ea = 60 ± 1 kcal/mol, reaction energy 11 ± 1 kcal/mol  ([1,5] shift of a group)
→ CC(=O)n1cccc1: Ea = 61 ± 2 kcal/mol, reaction energy -39 ± 1 kcal/mol
# CSC(O)(O)CCC(C)=O
→ CSC(=O)CCC(C)=O.O: Ea = 40 ± 1 kcal/mol, reaction energy 0 ± 1 kcal/mol  (loss of water)
→ CC(=O)CCC(=O)O.CS: Ea = 40 ± 1 kcal/mol, reaction energy -1 ± 1 kcal/mol  (loss of methanethiol)
→ CS[C@@]1(O)CC[C@@](C)(O)O1: Ea = 41 ± 1 kcal/mol, reaction energy -3 ± 1 kcal/mol
→ C.CSC1(O)CCC(=O)O1: Ea = 74 ± 1 kcal/mol, reaction energy -1 ± 1 kcal/mol  (loss of methane)
→ CSC(O)(O)C/C=C(/C)O: Ea = 74 ± 1 kcal/mol, reaction energy 12 ± 1 kcal/mol  ([1,3] hydrogen shift)
# CC(O)(O)Cl
→ CC(=O)O.Cl: Ea = 19 ± 1 kcal/mol, reaction energy -6 ± 1 kcal/mol  (loss of hydrogen chloride)
→ CC(=O)Cl.O: Ea = 44 ± 1 kcal/mol, reaction energy 4 ± 1 kcal/mol  (loss of water)
→ C=C(O)Cl.O: Ea = 78 ± 1 kcal/mol, reaction energy 24 ± 1 kcal/mol  (loss of water)
→ C.O=C(O)Cl: Ea = 86 ± 1 kcal/mol, reaction energy 2 ± 1 kcal/mol  (loss of methane)
# O=CC1=C2CCC2C1
→ C=C(C=O)C1=CCC1: Ea = 27 ± 1 kcal/mol, reaction energy -29 ± 1 kcal/mol  (ring opening)
→ C=C1C[C@@H]2C[C@]12C=O: Ea = 35 ± 1 kcal/mol, reaction energy -21 ± 1 kcal/mol
→ O/C=C1/CC2CC=C12: Ea = 47 ± 1 kcal/mol, reaction energy 16 ± 1 kcal/mol  ([1,5] hydrogen shift)
# F[C@@H]1[C@@H](Cl)[Si@@H]1S
→ F/C=C/[SiH](S)Cl: Ea = 34 ± 1 kcal/mol, reaction energy -60 ± 1 kcal/mol
→ FC(CCl)[SiH]=S: Ea = 39 ± 1 kcal/mol, reaction energy -21 ± 1 kcal/mol
→ FCC(Cl)[SiH]=S: Ea = 40 ± 1 kcal/mol, reaction energy -23 ± 1 kcal/mol
→ F.S[SiH]1C=C1Cl: Ea = 60 ± 1 kcal/mol, reaction energy 3 ± 1 kcal/mol  (loss of hydrogen fluoride)